Calculated reactions (electronic energies, gas phase; relative to separate molecules; closed-shell steps only; from a machine-learned potential)

**CCC1CCCN(C)S1**

| product | barrier (eV) | kind |
|---|---|---|
| CCC1CCC[N+]1(C)[S-] | 2.53 ± 0.09 | [1,2] shift of a group |
| CC/C=C\CC[NH+](C)[S-] | 2.55 ± 0.03 |  |


**C[C@@H]1C(=O)CC[C@@]1(C)O**

| product | barrier (eV) | kind |
|---|---|---|
| C/C=C(/O)CCC(C)=O | 2.10 ± 0.02 |  |
| CC1=C(C)C(=O)CC1.O | 2.57 ± 0.02 | loss of water |
| C=C1CCC(=O)C1C.O | 2.95 ± 0.02 | loss of water |
| C[C@H]1[C@@]2(C)CC[C@]1(O)O2 | 3.03 ± 0.02 |  |
| CC1=CCC(=O)C1C.O | 3.09 ± 0.02 | loss of water |
| C[C@@H]1C(O)=CC[C@@]1(C)O | 3.33 ± 0.02 | [1,3] hydrogen shift |
| CC1=C(O)CCC1(C)O | 3.34 ± 0.02 | [1,3] hydrogen shift |
| CCC(=O)C(C)C(C)=O | 3.67 ± 0.02 |  |
| C.CC1C(=O)CCC1=O | 3.79 ± 0.02 | loss of methane |


**C#C/C(C=C)=C(/C)SC**

| product | barrier (eV) | kind |
|---|---|---|
| C#C/C(=C/C)C(=C)SC | 1.66 ± 0.03 | [1,5] hydrogen shift |
| C=CC(=C=CC)C(C)=S | 2.75 ± 0.03 | [1,5] shift of a group |
| C=C=C(C=C)C(=C)SC | 3.06 ± 0.03 | [1,5] hydrogen shift |
| C#C[C-](C=C)C(=C)[SH+]C | 3.19 ± 0.03 | [1,3] hydrogen shift |


**C[C@@H](CO)[C@@H]1CBCS1**

| product | barrier (eV) | kind |
|---|---|---|
| C/C(=C/CBCS)CO | 3.02 ± 0.03 |  |
| C=C(C)C1CBCS1.O | 3.16 ± 0.03 | loss of water |
| C=O.CCC1CBCS1 | 3.98 ± 0.03 | loss of formaldehyde |


**C/C=N/CC(=O)O**

| product | barrier (eV) | kind |
|---|---|---|
| CC1NCC(=O)O1 | 1.18 ± 0.02 |  |
| C=NCC.O=C=O | 2.46 ± 0.02 | loss of carbon dioxide |
| C=CN1CC1(O)O | 2.74 ± 0.02 |  |
| C=CNCC(=O)O | 3.04 ± 0.02 | [1,3] hydrogen shift |
| C/C=N/C=C(O)O | 3.11 ± 0.02 | [1,3] hydrogen shift |
| C/C=N/C.O=C=O | 3.40 ± 0.02 | loss of carbon dioxide |


**CP(C)C.O=S=O**

| product | barrier (eV) | kind |
|---|---|---|
| CP(C)OS(C)=O | 3.24 ± 0.02 |  |


**C/N=C1\CC=N1.C=NCP(C)C**

| product | barrier (eV) | kind |
|---|---|---|
| C/N=C1\CC(C/N=C/P(C)C)N1 | 1.13 ± 0.04 | addition |
| CNC1(C/N=C/P(C)C)CC=N1 | 1.51 ± 0.04 | addition |


**NC1CC=C=C(O)O1**

| product | barrier (eV) | kind |
|---|---|---|
| N=CCC=C=C(O)O | 0.75 ± 0.03 |  |
| NC1CC=CC(=O)O1 | 0.80 ± 0.02 | [1,3] hydrogen shift |
| C=CC#CO.NC=O | 1.93 ± 0.02 | retro-[4+2] cycloaddition |
| NC(O)CC=C=C=O | 2.06 ± 0.02 |  |
| NC(=O)CCC#CO | 2.45 ± 0.02 |  |